Lowest calculated barriers found (electronic energies, gas phase; relative to separate molecules; ±4 kJ/mol)

reaction, barrier, reaction energy (kJ/mol)
C=C(C)C(C)=C=O.c1cc[nH]c1 -> CC(=C=O)[C@@]1(C)C[C@H]2C=C[C@@H]1N2 | 139 | 5
C=C(C)C(C)=C=O.c1cc[nH]c1 -> CC1=C(C)C(=O)[C@@H]2C=CN[C@@H]2C1 | 145 | -111
C=C(C)C(C)=C=O.c1cc[nH]c1 -> CC(C)=C(C)C(=O)c1ccc[nH]1 | 269 | -138